Calculated reaction path (gas phase, electronic energies; machine-learned potential, ±0.7 kcal/mol)

O[C@]1(F)SS[C@@H]2CC[C@@]21P → F.O=C1SS[C@@H]2CC[C@]12P (loss of hydrogen fluoride)

Start (Å)
O -2.127 0.796 -0.816
C -1.096 1.152 0.017
F -1.622 1.689 1.171
S -0.013 2.413 -0.768
S 1.421 2.163 0.683
C 1.244 0.363 0.651
C 1.719 -0.393 -0.608
C 0.265 -0.810 -0.916
C -0.232 -0.059 0.351
P -0.985 -1.053 1.733
H -2.705 1.558 -0.921
H 1.643 0.004 1.600
H 2.165 0.256 -1.358
H 2.402 -1.211 -0.390
H -0.131 -0.397 -1.840
H 0.069 -1.878 -0.886
H -2.067 -1.572 0.985
H -0.173 -2.187 1.496

Saddle point (Å), 36 kcal/mol above the start
O -1.893 0.942 -1.139
C -0.858 1.108 -0.363
F -2.255 1.589 0.944
S 0.088 2.529 -0.605
S 1.542 2.101 0.795
C 1.311 0.319 0.593
C 1.754 -0.365 -0.713
C 0.351 -1.005 -0.827
C -0.166 -0.048 0.299
P -1.126 -0.711 1.755
H -2.542 1.243 -0.328
H 1.699 -0.144 1.500
H 1.949 0.356 -1.503
H 2.598 -1.043 -0.626
H -0.158 -0.912 -1.783
H 0.318 -2.039 -0.497
H -2.284 -1.080 1.041
H -0.548 -2.004 1.640

Product (Å), -8 kcal/mol from the start
O -2.014 0.764 -0.315
C -0.862 0.916 0.039
F -3.103 2.829 -1.545
S -0.060 2.488 -0.092
S 1.714 1.957 0.837
C 1.478 0.195 0.528
C 1.610 -0.396 -0.891
C 0.314 -1.196 -0.626
C -0.003 -0.225 0.548
P -0.709 -0.809 2.166
H -2.833 2.060 -1.091
H 2.079 -0.330 1.269
H 1.465 0.372 -1.649
H 2.518 -0.952 -1.101
H -0.431 -1.241 -1.418
H 0.510 -2.197 -0.249
H -1.884 -1.363 1.615
H -0.009 -2.037 2.159

Changing bonds at start, saddle and product (Å; atoms numbered as listed): O1-H11 0.96, 1.08, 1.72; C2-F3 1.38, 1.97, 3.34; F3-H11 2.36, 1.35, 0.93


CC(=S)C#COC1CO1 → CC(=S)C(=C=O)CC=O

Start (Å)
C -1.741 2.718 0.210
C -0.459 1.973 0.446
S 0.875 2.669 1.083
C -0.466 0.604 0.080
C -0.500 -0.563 -0.234
O -0.508 -1.813 -0.579
C 0.633 -2.543 -0.138
C 1.947 -2.137 -0.599
O 1.234 -3.283 -1.131
H -1.644 3.750 0.530
H -1.999 2.679 -0.849
H -2.551 2.233 0.758
H 0.437 -3.036 0.805
H 2.012 -1.296 -1.274
H 2.822 -2.375 -0.012

Saddle point (Å), 33 kcal/mol above the start
C -1.299 2.518 0.331
C -0.158 1.538 0.355
S 1.345 1.940 0.891
C -0.417 0.242 -0.109
C -0.917 -0.811 -0.547
O -0.962 -2.003 -0.898
C 0.619 -2.538 -0.160
C 1.416 -1.368 -0.436
O 1.433 -3.234 -0.825
H -0.990 3.467 0.755
H -1.629 2.664 -0.698
H -2.143 2.115 0.890
H 0.159 -2.856 0.770
H 1.399 -0.991 -1.443
H 2.234 -1.102 0.220

Product (Å), -66 kcal/mol from the start
C -1.474 1.646 0.620
C -0.127 0.988 0.491
S 1.136 1.412 1.443
C 0.003 -0.045 -0.515
C -1.071 -0.338 -1.252
O -1.995 -0.578 -1.899
C 1.417 -1.963 0.218
C 1.276 -0.818 -0.758
O 1.787 -3.065 -0.105
H -1.422 2.471 1.322
H -1.820 2.017 -0.347
H -2.209 0.922 0.980
H 1.149 -1.732 1.263
H 1.337 -1.212 -1.770
H 2.105 -0.125 -0.593

Changing bonds at start, saddle and product (Å; atoms numbered as listed): O6-C7 1.43, 1.83, 4.25; C8-O9 1.45, 1.91, 2.39; C4-C8 3.71, 2.46, 1.51